Calculated reactions, lowest barriers found (gas phase, no zero-point energy; products apart)

Start: O=S(=O)(O)CCO
- O=S1(O)(O)CCO1: activation energy 223 ± 2 kJ/mol, ΔE = +192 ± 2 kJ/mol
- C=CS(=O)(=O)O.O: activation energy 252 ± 2 kJ/mol, ΔE = +68 ± 2 kJ/mol  (loss of water)
- O=S(O)(O)=CCO: activation energy 274 ± 2 kJ/mol, ΔE = +193 ± 2 kJ/mol  ([1,3] hydrogen shift)
- O.O=S(=O)=CCO: activation energy 295 ± 2 kJ/mol, ΔE = +181 ± 2 kJ/mol  (loss of water)
- CCO.O=S(=O)=O: activation energy 304 ± 2 kJ/mol, ΔE = +114 ± 2 kJ/mol  (loss of ethanol)
- C=O.CS(=O)(=O)O: activation energy 409 ± 2 kJ/mol, ΔE = +81 ± 2 kJ/mol  (loss of formaldehyde)

Start: CO[C@]1(Cl)C[C@@]1(C)N
- C=C(OC)C(C)=N.Cl: activation energy 106 ± 2 kJ/mol, ΔE = +1 ± 2 kJ/mol  (loss of hydrogen chloride)
- COC1=CC1(C)N.Cl: activation energy 226 ± 2 kJ/mol, ΔE = +169 ± 2 kJ/mol  (loss of hydrogen chloride)
- C=[O+][C-](Cl)C(C)(C)N: activation energy 304 ± 9 kJ/mol, ΔE = +152 ± 3 kJ/mol
- C=C1CC1(Cl)OC.N: activation energy 320 ± 2 kJ/mol, ΔE = +124 ± 2 kJ/mol  (loss of ammonia)
- CC1(N)C=C1Cl.CO: activation energy 354 ± 2 kJ/mol, ΔE = +176 ± 2 kJ/mol  (loss of methanol)